Loss of methanethiol: 6 computed examples (gas phase, no zero-point energy; products apart; closed-shell steps only)

barrier, reaction energy in kJ/mol
CS[C@@H]1NC=C=N[C@@H]1O>>CS.OC1C=NC=C=N1  227 ± 3  +105 ± 3
CN(C=O)CS>>C=NC=O.CS  380 ± 2  +129 ± 2
CC[C@@](Cl)(SC)[C@@H](C)O>>CC/C(Cl)=C(\C)O.CS  304 ± 9  +72 ± 3
CCC(=S)CC(N)SC>>CCC(=S)/C=C/N.CS  220 ± 3  +56 ± 3
CSC1(O)CCOCC1>>CS.O=C1CCOCC1  193 ± 3  +55 ± 3
CCC(=S)CC(N)SC>>CCC(=S)CC=N.CS  210 ± 3  +92 ± 3